Computed reactions and barriers (gas phase, electronic energies; products apart; from a machine-learned potential, ±0.02 eV)

CC(=O)C(C=[C:2]=S)=[O:1]>>CC(=O)C1=C[C:2](=S)[O:1]1
formed O1–C2
Ea = 1.22 eV; reaction energy 0.98 eV

CC(=O)C(=[O:1])[CH:2]=C=S>>CC(=O)C([OH:1])=[C:2]=C=S
broken C2–H3; formed O1–H3
Ea = 2.40 eV; reaction energy 0.54 eV

CC(=O)C(=O)[CH:1]=C=[S:2]>>CC(=O)C(=O)[C:1]#C[SH:2]
broken C1–H3; formed S2–H3
Ea = 2.87 eV; reaction energy 0.92 eV

O=C(C=[C:3]=[S:4])C([CH3:1])=[O:2]>>O=C1C=[C:3]([SH:4])[O:2]C1=[CH2:1]
broken C1–H5; formed O2–C3, S4–H5
Ea = 2.98 eV; reaction energy -0.17 eV

O=[C:2]([CH3:1])[C:3](=O)[CH:4]=C=S>>O=[C:2]=[CH2:1].S=C=[CH2:4].[O+]#[C-:3]
broken C1–H5, C2–C3, C3–C4; formed C4–H5
Ea = 3.23 eV; reaction energy 1.54 eV